Computed barriers and reaction energies (electronic energies, gas phase; products apart; closed-shell steps only)

CCNC(C)/[C:2](C[SH:3])=[CH:1]/C → CCN[C@H](C)[C@@:2]1([CH2:1]C)C[S:3]1 (rearrangement): broken S3–H4; formed C1–H4, C2–S3; activation energy 2.37 ± 0.03 eV, energy change -0.20 ± 0.03 eV

CCP(F)[C:1](C)(CC)[CH2:2][NH2:3] → CCP(F)[CH:1](C)CC.[CH2:2]=[NH:3] (fragmentation): broken C1–C2, N3–H4; formed C1–H4; activation energy 4.48 ± 0.03 eV, energy change 0.95 ± 0.03 eV

ONC(/C(F)=N\C=[CH2:1])=[O:2] → ONC1=C(F)N=C[CH2:1][O:2]1 (ring closure (ring of 6)): formed C1–O2; activation energy 1.57 ± 0.03 eV, energy change 0.71 ± 0.03 eV

C[C:1](Br)([Br:2])[C:3](C)(C)[PH:4]F → C[C:1](Br)=[C:3](C)C.F[PH:4][Br:2] (fragmentation): broken C1–Br2, C3–P4; formed Br2–P4; activation energy 1.35 ± 0.03 eV, energy change 0.15 ± 0.03 eV

CC(Br)(Br)[C:1](C)([CH3:2])[PH:3]F → CC(Br)(Br)[C:1](C)=[CH2:2].F[PH2:3] (fragmentation): broken C1–P3, C2–H4; formed P3–H4; activation energy 2.34 ± 0.03 eV, energy change 1.40 ± 0.03 eV

C=C(C)C(C)(C)C([NH2:1])=[S:2] → C=C(C)C(C)(C)C(=[NH:1])[SH:2] ([1,3] hydrogen shift): broken N1–H3; formed S2–H3; activation energy 1.60 ± 0.03 eV, energy change 0.36 ± 0.03 eV

CC(=[CH2:1])[C:2](C)(C)[C:3](=S)[NH2:4] → CC([CH3:1])=[C:2](C)C.S=[C:3]=[NH:4] (fragmentation): broken C2–C3, N4–H5; formed C1–H5; activation energy 2.05 ± 0.03 eV, energy change 0.63 ± 0.03 eV

C[C:2](=[CH2:1])[C:3](C)(C)C(N)=[S:4] → C[C:2]#[CH:1].C[C:3](C)=C(N)[SH:4] (fragmentation): broken C1–H5, C2–C3; formed S4–H5; activation energy 3.11 ± 0.03 eV, energy change 2.15 ± 0.03 eV

C=C(C)[C:1](C)(C)[C:2](=S)[NH2:3] → C=C(C)[CH:1](C)C.S=[C:2]=[NH:3] (fragmentation): broken C1–C2, N3–H4; formed C1–H4; activation energy 3.79 ± 0.03 eV, energy change 0.66 ± 0.03 eV

C=C(C)[C:1]#[C:2][CH2:3]C=[O:4] → C=C(C)[c:1]1[cH:2][cH:3]c[o:4]1 (rearrangement): broken C3–H5; formed C1–O4, C2–H5; activation energy 2.44 ± 0.01 eV, energy change -1.49 ± 0.01 eV

C=C(C)C#C[CH2:1]C=[O:2] → C=C(C)C#C/[CH:1]=C/[OH:2] ([1,3] hydrogen shift): broken C1–H3; formed O2–H3; activation energy 2.79 ± 0.01 eV, energy change 0.15 ± 0.01 eV

CC(C#C[CH2:2]C=O)=[CH2:1] → CC(=C=C=[CH:2]C=O)[CH3:1] ([1,5] hydrogen shift): broken C2–H3; formed C1–H3; activation energy 2.95 ± 0.01 eV, energy change 0.20 ± 0.02 eV

CC(C#C[CH2:2][CH:3]=O)=[CH2:1] → CC(=C=C=[CH2:2])[CH3:1].[O+]#[C-:3] (loss of carbon monoxide): broken C2–C3, C3–H4; formed C1–H4; activation energy 3.34 ± 0.09 eV, energy change 0.32 ± 0.02 eV

C(#CC(=[CH2:1])[CH3:2])C[CH:3]=[O:4] → C1#CC(=[CH2:2])[CH2:1][O:4][CH2:3]C1 (rearrangement): broken C2–H5; formed C1–O4, C3–H5; activation energy 3.86 ± 0.01 eV, energy change 1.10 ± 0.02 eV